Isomers by computed energy, kJ/mol (gas phase, electronic energies; best shapes found; machine-learned potential, ±3 kJ/mol)

O/C(=N/Cl)C(S)Cl < O/N=C(/Cl)C(S)Cl < ON[C@@]1(Cl)S[C@H]1Cl
0, 63, 108

---

C[C@]1(CBr)[SiH2]C[C@@](C)(O)C1=O < CC(=O)C[SiH2]C(C)(C=O)CBr < C/C(=C\Br)[SiH2]CC(C)(O)C=O
0, 21, 84